Calculated reaction energies (gas phase, no zero-point energy; products apart; closed-shell steps only; machine-learned potential, ±2 kJ/mol)

reactant: COC1=C(C)[O:1][CH2:2][CH2:3][O:4]1
product: COC(C(C)=[O:1])=[O:4].[CH2:2]=[CH2:3]
bonds: broken O1–C2, C3–O4
reaction energy: -32 kJ/mol

* * *

reactant: NC/[CH:4]=C(\Br)[CH2:3][O:2][CH3:1]
product: NC[CH2:4]C(Br)=[CH2:3].[CH2:1]=[O:2]
bonds: broken C1–H5, O2–C3; formed C4–H5
reaction energy: 38 kJ/mol

reactant: COC/[C:1](Br)=[CH:2]/[CH2:3][NH2:4]
product: COC[CH:1](Br)[CH2:2][CH:3]=[NH:4]
bonds: broken C3–H5, N4–H6; formed C1–H6, C2–H5
reaction energy: -31 kJ/mol

reactant: CO[CH2:1]/C(Br)=C/[CH2:2][NH2:3]
product: CO/[CH:1]=C(/Br)C=[CH2:2].[NH3:3]
bonds: broken C1–H4, C2–N3; formed N3–H4
reaction energy: 42 kJ/mol

reactant: COC/[C:1](Br)=[CH:2]/C[NH2:3]
product: COC[C@@H:1](Br)[C@@H:2]1C[NH:3]1
bonds: broken N3–H4; formed C1–H4, C2–N3
reaction energy: 35 kJ/mol

reactant: C[O:1][CH2:2]/C(Br)=C/[CH2:3]N
product: C[OH:1].N/[CH:3]=C/C(Br)=[CH2:2]
bonds: broken O1–C2, C3–H4; formed O1–H4
reaction energy: 27 kJ/mol

reactant: COC/C(Br)=[CH:1]/[CH2:2][NH2:3]
product: COCC(Br)=[CH2:1].[CH2:2]=[NH:3]
bonds: broken C1–C2, N3–H4; formed C1–H4
reaction energy: 96 kJ/mol

* * *

reactant: O=C[C:1]1([F:2])C[S:3][CH2:4]1
product: O=C[C:1]1([CH2:4][F:2])C[S:3]1
bonds: broken C1–F2, S3–C4; formed C1–S3, F2–C4
reaction energy: -8 kJ/mol

reactant: O=C[C:1]1([F:2])CS[CH2:3]1
product: O=C[C:1]1=[CH:3]SC1.[FH:2]
bonds: broken C1–F2, C3–H4; formed F2–H4
reaction energy: 37 kJ/mol

reactant: F[C:3]1([CH:2]=[O:1])CS[CH2:4]1
product: F[C@:3]12CS[CH2:4][C@H:2]1[O:1]2
bonds: broken C3–C4; formed O1–C3, C2–C4
reaction energy: -2 kJ/mol

reactant: FC1([CH:2]=[O:1])C[S:4][CH2:3]1
product: F[C@]12C[S:4][C@H:2]1[O:1][CH2:3]2
bonds: broken C3–S4; formed O1–C3, C2–S4
reaction energy: 71 kJ/mol

reactant: O=[CH:1][C:2]1(F)C[S:4][CH2:3]1
product: O=[CH:1][S:4]C[C:2](F)=[CH2:3]
bonds: broken C1–C2, C3–S4; formed C1–S4
reaction energy: -26 kJ/mol

* * *

reactant: CN(N)CC(C)(C)/C=[C:2](/[CH3:1])[Cl:3]
product: CN(N)CC(C)(C)C=[C:2]=[CH2:1].[ClH:3]
bonds: broken C1–H4, C2–Cl3; formed Cl3–H4
reaction energy: 123 kJ/mol